Calculated reactions (gas phase, electronic energies; closed-shell steps only; from a machine-learned potential)

Reactions of CCC(N)(Cl)C#CO

| product | barrier (kcal/mol) |
|---|---|
| CCC(N)=C=C=O.Cl | 18.1 ± 0.6 |
| CCC(=N)C#CO.Cl | 18.2 ± 0.6 |
| CCC([NH3+])(Cl)C#C[O-] | 40.4 ± 0.6 |
| C=C.NC(Cl)=C=CO | 58.7 ± 0.6 |
| NC1=C(Cl)C(O)CC1 | 65.3 ± 2.1 |
| CCC(N)(Cl)C=C=O | 65.4 ± 0.6 |

Reactions of CNC(C)OC(=O)C(C)=O

| product | barrier (kcal/mol) |
|---|---|
| C/C=N\C.CC(=O)C(=O)O | 16.9 ± 0.7 |
| C=CNC.CC(=O)C(=O)O | 28.8 ± 0.7 |
| C=C(O)C(=O)OC(C)NC | 71.6 ± 0.7 |
| CC(=O)[C@]1(O)CN[C@H](C)O1 | 84.7 ± 0.7 |

Reactions of CCC(F)/C=C/O

| product | barrier (kcal/mol) |
|---|---|
| CC/C=C/C=O.F | 57.9 ± 0.5 |
| CCC(F)CC=O | 62.3 ± 0.5 |
| C=C.OC/C=C\F | 68.8 ± 0.5 |
| CCC=C=CO.F | 71.5 ± 0.5 |
| C#CC(F)CC.O | 81.5 ± 0.5 |
| O[C@H]1CC[C@H](F)C1 | 104.2 ± 0.6 |

Reactions of OCON1C[SiH]1N=S

| product | barrier (kcal/mol) |
|---|---|
| C=N[SiH]1N=S1OCO | 24.0 ± 2.1 |
| C=NOCO.[Si-]#[N+]S | 35.2 ± 2.1 |

Reactions of CC(S)C/C(=C\S)N[SiH3]

| product | barrier (kcal/mol) |
|---|---|
| C[C@H]1C[C@](CS)(N[SiH3])S1 | 34.2 ± 0.6 |
| C=C(CS)N[SiH3].CC=S | 36.4 ± 0.7 |
| CC(S)C/C(CS)=N\[SiH3] | 62.9 ± 0.6 |
| C[C@H](S)C[C@H](C=S)N[SiH3] | 64.9 ± 0.6 |
| C[C@H](S)C[C@@H](C=S)N[SiH3] | 67.3 ± 0.6 |
| C/C=C/C(=C\S)N[SiH3].S | 72.5 ± 0.7 |

Reactions of N/C=C1\SCC1=O

| product | barrier (kcal/mol) |
|---|---|
| C=C([O-])C(=S)C=[NH2+] | 41.7 ± 2.1 |
| N[C]C1SCC1=O | 64.5 ± 0.5 |
| N=CC1=C(O)CS1 | 80.5 ± 0.5 |
| N/C=C1\SC=C1O | 82.7 ± 0.5 |
| N/C=C\SC=C=O | 83.6 ± 0.5 |

Reactions of COCCC(C)(O)PC

| product | barrier (kcal/mol) |
|---|---|
| COCC/C(C)=P/C.O | 58.3 ± 0.6 |
| C=C(CCOC)PC.O | 68.6 ± 0.6 |
| COCCC(C)=O.CP | 75.9 ± 0.7 |
| C.COCCC(=O)PC | 89.6 ± 0.6 |
| CCOC.CPC(C)=O | 90.5 ± 0.6 |

Reactions of C[C@H](F)[C@H]1C=CO1

| product | barrier (kcal/mol) |
|---|---|
| CC(F)/C=C\C=O | 28.7 ± 0.5 |
| C=CC1C=CO1.F | 64.9 ± 0.5 |
| C/C=C1/C=CO1.F | 65.8 ± 0.5 |
| C1=COC1.C=CF | 69.9 ± 0.5 |
| C#C.CC(F)C=O | 75.5 ± 0.5 |